Calculated reactions, lowest barriers found (electronic energies, gas phase; relative to separate molecules; closed-shell steps only; from a machine-learned potential, ±3 kJ/mol)

{
  "reactant": "C#N.ClCCC1CO1",
  "reactions_kj_mol": [
    {
      "product": "N#CC(CO)CCCl",
      "reaction_energy": -172,
      "barrier": 226
    },
    {
      "product": "N#CCC(O)CCCl",
      "reaction_energy": -183,
      "barrier": 259
    },
    {
      "product": "Cl/C=N\\CCC1CO1",
      "reaction_energy": -27,
      "barrier": 291
    }
  ]
}
{
  "reactant": "C#N.CC(Cl)S(C)(=O)=O",
  "reactions_kj_mol": [
    {
      "product": "C=S(=O)(OC=N)C(C)Cl",
      "reaction_energy": 182,
      "barrier": 238,
      "type": "addition"
    },
    {
      "product": "CC(Cl)=S(C)(=O)OC=N",
      "reaction_energy": 178,
      "barrier": 240,
      "type": "addition"
    },
    {
      "product": "CC(Cl)S(C)(=O)=NC=O",
      "reaction_energy": 23,
      "barrier": 252
    }
  ]
}